Easiest reactions found, calculated (electronic energies, gas phase; products apart; from a machine-learned potential)

Start: OC12CN1COC2=S

| product | barrier (kcal/mol) | reaction energy (kcal/mol) | kind |
|---|---|---|---|
| O=C1CNCOC1=S | 53.3 ± 0.6 | -12.2 ± 0.6 |  |
| OC1=C(S)OC=NC1 | 61.1 ± 0.6 | -11.4 ± 0.6 |  |
| OC1CN=COC1=S | 81.0 ± 0.7 | -16.9 ± 0.6 |  |

Start: COC(=O)N=C=C=S

| product | barrier (kcal/mol) | reaction energy (kcal/mol) | kind |
|---|---|---|---|
| COC1=NC#CSO1 | 50.7 ± 2.1 | 47.9 ± 2.1 | ring closure (ring of 6) |
| C=[O+]/C(O)=N\C#C[S-] | 62.9 ± 2.1 | 45.4 ± 2.1 | [1,4] hydrogen shift |

Start: CC[C@]1(C)CNC[C@]1(O)S

| product | barrier (kcal/mol) | reaction energy (kcal/mol) | kind |
|---|---|---|---|
| CCC1(C)CNCC1=S.O | 39.0 ± 0.7 | 7.2 ± 0.7 | loss of water |
| CCC1(C)CNCC1=O.S | 47.5 ± 0.7 | 5.8 ± 0.7 | loss of hydrogen sulfide |
| CCC(C)(CNC)C(O)=S | 66.0 ± 0.7 | -0.2 ± 0.7 |  |
| CCC1(C)CNC=C1S.O | 66.8 ± 0.7 | 6.7 ± 0.7 | loss of water |
| CCC(C)CNCC(=O)S | 83.5 ± 0.7 | -1.4 ± 0.7 |  |
| C=NCC(C)([C]S)CC.O | 91.0 ± 0.7 | 72.6 ± 0.7 | loss of water |
| C=NC[C@](O)(S)[C@H](C)CC | 106.6 ± 0.8 | 10.9 ± 0.7 |  |

Start: CC1=C(N)N=NCC1(Cl)C=N

| product | barrier (kcal/mol) | reaction energy (kcal/mol) | kind |
|---|---|---|---|
| C[C@H]1C(N)=NN=C[C@]1(Cl)C=N | 37.9 ± 0.8 | -10.8 ± 0.8 | [1,5] hydrogen shift |
| C=N/N=C(N)\C(C)=C(\Cl)C=N | 39.6 ± 0.8 | 2.7 ± 0.8 | ring opening |
| C[C@H]1C(N)=NN=C[C@@]1(Cl)C=N | 40.6 ± 0.8 | -8.4 ± 0.8 | [1,5] hydrogen shift |
| C[C@]12C(N)=NN3C[C@@]1(Cl)[C@H]2N3 | 44.7 ± 0.8 | 14.1 ± 0.8 |  |
| CC1=C(Cl)CN(C=N)N=C1N | 45.9 ± 0.8 | -17.9 ± 0.8 | [1,5] shift of a group |
| C#N.CC1=C(Cl)CN=NC1N | 50.4 ± 0.8 | 15.1 ± 0.8 | loss of hydrogen cyanide |
| CC1=C(C=N)C(Cl)NN=C1N | 52.2 ± 0.8 | -20.1 ± 0.8 |  |

Start: COC[O+]1CC1C(C)(C)C

| product | barrier (kcal/mol) | reaction energy (kcal/mol) | kind |
|---|---|---|---|
| COCOCC(C)[C+](C)C | 14.6 ± 0.4 | -0.8 ± 0.4 |  |

Start: CC(O)C(=N)C#CCl

| product | barrier (kcal/mol) | reaction energy (kcal/mol) | kind |
|---|---|---|---|
| CC=O.N=C=C=CCl | 52.5 ± 0.6 | 19.5 ± 0.6 | loss of acetaldehyde |
| C=CO.N=C=C=CCl | 60.0 ± 0.6 | 28.8 ± 0.6 |  |
| CC1O/C(=C/Cl)C1=N | 74.2 ± 0.6 | -10.6 ± 0.6 |  |
| C=CC(=N)C#CCl.O | 74.5 ± 0.6 | 16.7 ± 0.6 | loss of water |
| CC1OC(Cl)=CC1=N | 79.2 ± 0.6 | -35.7 ± 0.6 |  |
| C.N=C(C#CCl)C=O | 93.0 ± 0.6 | 17.1 ± 0.6 | loss of methane |

Start: CCN1C=CSPC1

| product | barrier (kcal/mol) | reaction energy (kcal/mol) | kind |
|---|---|---|---|
| CC[NH+]1C=CS[P-]C1 | 48.0 ± 0.6 | 36.4 ± 0.6 | hydrogen shift |
| C=P.CC/N=C/C=S | 55.6 ± 0.6 | 48.6 ± 0.6 | retro-[4+2] cycloaddition |
| C1=NCPSC1.C=C | 64.3 ± 0.6 | 23.9 ± 0.6 | loss of ethylene |

Start: NS[SiH]1C=CCC1

| product | barrier (kcal/mol) | reaction energy (kcal/mol) | kind |
|---|---|---|---|
| N[SiH]1C=CCCS1 | 54.9 ± 2.1 | -31.3 ± 0.5 |  |
| C1C[Si@H]2C[C@@H]1NS2 | 65.1 ± 0.5 | -1.5 ± 0.5 |  |
| C1C[C@H]2NS[Si@H]2C1 | 75.2 ± 0.5 | 9.4 ± 0.5 |  |